Loss of carbon monoxide, calculated (gas phase, no zero-point energy; products apart; closed-shell steps only; machine-learned potential)

(reaction energy, barrier; kJ/mol)
O=C=C(O)[C@@H]1CC[C@@H]1O | O=C[C@@H]1CC[C@@H]1O.[C-]#[O+] | -68 ± 2 | 275 ± 2
O=C(O)C(=O)/C=C/C(O)CCO | O=C(O)/C=C/C(O)CCO.[C-]#[O+] | -5 ± 2 | 258 ± 2
CCC(O)(O)CC(=O)Br | CCC(O)(O)CBr.[C-]#[O+] | 47 ± 3 | 340 ± 3
CC(=C=O)OCCS | CC1OCCS1.[C-]#[O+] | -119 ± 2 | 158 ± 9
O=CC(O)/C=C\C(=O)C(F)(F)F | O=C(C/C=C/O)C(F)(F)F.[C-]#[O+] | -1 ± 4 | 179 ± 4
O=CC1=CSCCC1 | C1=CSCCC1.[C-]#[O+] | 35 ± 2 | 389 ± 2
CCC1(C)CCC1=C=O | CC[C@]1(C)[C@@H]2C[C@@H]21.[C-]#[O+] | 82 ± 2 | 350 ± 2
O=CC1(Br)C=C1 | BrC1=CC1.[C-]#[O+] | 30 ± 2 | 234 ± 2
CCC1(C)CCC1=C=O | CC[C@@]1(C)[C@@H]2C[C@@H]21.[C-]#[O+] | 84 ± 2 | 350 ± 2